Easiest reactions found, calculated (electronic energies, gas phase; reactants and products apart; closed-shell steps only)

{
  "reactant": "C[C@H]1CC[C@](C)(O)C(=S)O1",
  "reactions_kcal_mol": [
    {
      "product": "C=CCCC(C)(O)C(=O)S",
      "barrier": 43.0,
      "reaction_energy": 7.8,
      "error": 0.7
    },
    {
      "product": "C/C=C/CC(C)(O)C(=O)S",
      "barrier": 52.0,
      "reaction_energy": 4.3,
      "error": 0.7
    },
    {
      "product": "C[C@H]1CC[C@](C)(O)C(=O)S1",
      "barrier": 58.5,
      "reaction_energy": -12.5,
      "error": 0.7,
      "type": "[1,3] shift of a group"
    },
    {
      "product": "C/C=C/CC(C)(O)C(O)=S",
      "barrier": 61.1,
      "reaction_energy": 7.9,
      "error": 0.7
    },
    {
      "product": "C=CC(C)O/C(S)=C(\\C)O",
      "barrier": 65.1,
      "reaction_energy": 29.6,
      "error": 0.7
    },
    {
      "product": "CCC(C)OC(=S)C(C)=O",
      "barrier": 92.7,
      "reaction_energy": 7.5,
      "error": 0.7
    }
  ]
}
{
  "reactant": "CC/C(CF)=C(/C)CN",
  "reactions_kcal_mol": [
    {
      "product": "C=C(CC)C(=C)CN.F",
      "barrier": 60.3,
      "reaction_energy": 8.8,
      "error": 0.7,
      "type": "loss of hydrogen fluoride"
    }
  ]
}
{
  "reactant": "CC(=O)CNC(CCl)C(=O)O",
  "reactions_kcal_mol": [
    {
      "product": "CC1(O)CNC(CCl)=C(O)O1",
      "barrier": 44.2,
      "reaction_energy": 13.8,
      "error": 0.8
    },
    {
      "product": "C=C(O)CNC(CCl)C(=O)O",
      "barrier": 70.1,
      "reaction_energy": 12.9,
      "error": 0.8,
      "type": "[1,3] hydrogen shift"
    },
    {
      "product": "CC(=O)CNC(=C=O)CCl.O",
      "barrier": 87.5,
      "reaction_energy": 40.8,
      "error": 0.8,
      "type": "loss of water"
    },
    {
      "product": "CC(=O)C/N=C/C(=O)O.CCl",
      "barrier": 111.0,
      "reaction_energy": 23.0,
      "error": 0.8,
      "type": "loss of chloromethane"
    }
  ]
}
{
  "reactant": "O=C1C=CC(=O)C(OC(F)(F)F)=C1.O=[O+][O-]",
  "reactions_kcal_mol": [
    {
      "product": "O=C1C=CC(=O)[C@]2(OC(F)(F)F)OOO[C@H]12",
      "barrier": 6.8,
      "reaction_energy": -43.4,
      "error": 1.2,
      "type": "[3+2] cycloaddition"
    },
    {
      "product": "O=C1C(OC(F)(F)F)=CC(=O)[C@H]2OOO[C@@H]12",
      "barrier": 7.7,
      "reaction_energy": -39.9,
      "error": 1.1,
      "type": "[3+2] cycloaddition"
    },
    {
      "product": "O=C1C=C(OOO)C(=O)C(OC(F)(F)F)=C1",
      "barrier": 38.2,
      "reaction_energy": -43.7,
      "error": 2.3,
      "type": "addition"
    }
  ]
}
{
  "reactant": "O=CC(Nc1ccco1)C(=O)O",
  "reactions_kcal_mol": [
    {
      "product": "O=C(O)C(=C/[O-])/[NH+]=C1\\CC=CO1",
      "barrier": 39.4,
      "reaction_energy": 7.3,
      "error": 0.8,
      "type": "[1,4] hydrogen shift"
    },
    {
      "product": "O=C[C@H]1N=C2OC=C[C@@H]2C1(O)O",
      "barrier": 58.1,
      "reaction_energy": 18.4,
      "error": 0.8
    },
    {
      "product": "O=CC(/N=C1\\C=CCO1)C(=O)O",
      "barrier": 96.7,
      "reaction_energy": 5.0,
      "error": 0.8,
      "type": "[1,5] hydrogen shift"
    }
  ]
}
{
  "reactant": "OCCC1(O)CC1",
  "reactions_kcal_mol": [
    {
      "product": "CCC(=O)CCO",
      "barrier": 71.1,
      "reaction_energy": -23.4,
      "error": 0.3
    },
    {
      "product": "C=CC1(O)CC1.O",
      "barrier": 72.2,
      "reaction_energy": 12.9,
      "error": 0.3,
      "type": "loss of water"
    },
    {
      "product": "O.OCC=C1CC1",
      "barrier": 79.2,
      "reaction_energy": 25.4,
      "error": 0.3,
      "type": "loss of water"
    },
    {
      "product": "C=O.CC1(O)CC1",
      "barrier": 96.3,
      "reaction_energy": 20.2,
      "error": 0.3,
      "type": "loss of formaldehyde"
    },
    {
      "product": "CCO.O=C1CC1",
      "barrier": 100.6,
      "reaction_energy": 28.7,
      "error": 0.3,
      "type": "loss of ethanol"
    },
    {
      "product": "CC(O)C1(O)CC1",
      "barrier": 101.7,
      "reaction_energy": -2.0,
      "error": 0.3
    }
  ]
}
{
  "reactant": "CC(=O)O.CN(C)C1=CC(=O)C=CC1=O",
  "reactions_kcal_mol": [
    {
      "product": "CC(=O)OC1(N(C)C)CC(=O)C=CC1=O",
      "barrier": 18.9,
      "reaction_energy": -1.7,
      "error": 1.1,
      "type": "addition"
    }
  ]
}
{
  "reactant": "C[Si](C)(C)C1=CC(=O)C=CC1=O.NN",
  "reactions_kcal_mol": [
    {
      "product": "C[Si](C)(C)C1=CC(O)(NN)C=CC1=O",
      "barrier": 32.5,
      "reaction_energy": -9.2,
      "error": 1.0,
      "type": "addition"
    },
    {
      "product": "C[Si](C)(C)C1=CC(=O)C(NN)CC1=O",
      "barrier": 39.4,
      "reaction_energy": -18.8,
      "error": 1.0,
      "type": "addition"
    },
    {
      "product": "C[Si](C)(C)C1=CC(=O)CC(NN)C1=O",
      "barrier": 41.5,
      "reaction_energy": -18.7,
      "error": 1.0,
      "type": "addition"
    },
    {
      "product": "C[Si](C)(C)C1(NN)CC(=O)C=CC1=O",
      "barrier": 45.9,
      "reaction_energy": -16.0,
      "error": 2.2,
      "type": "addition"
    },
    {
      "product": "C[Si](C)(C)C1(NN)C=C(O)C=CC1=O",
      "barrier": 62.3,
      "reaction_energy": -8.0,
      "error": 1.1,
      "type": "addition"
    },
    {
      "product": "C[Si](C)(C)/C(=C/NN)C(=O)/C=C\\C=O",
      "barrier": 84.7,
      "reaction_energy": 6.5,
      "error": 2.2
    }
  ]
}